Calculated start, saddle point and product (electronic energies, gas phase; machine-learned potential, ±3 kJ/mol)

C/C(=N\O)[C@H](C)C[C@H](C)S → C/C(=[NH+]\[O-])[C@H](C)C[C@H](C)S ([1,2] hydrogen shift)

25
reactant, positions in Å
C 1.792 -0.054 -1.976
C 1.227 -0.229 -0.600
N 1.505 -1.225 0.149
O 2.400 -2.102 -0.494
C 0.323 0.841 -0.039
C 1.170 2.068 0.311
C -0.492 0.401 1.175
C -1.505 -0.708 0.896
C -2.576 -0.296 -0.099
S -2.239 -1.126 2.514
H 2.881 -0.035 -1.943
H 1.431 0.867 -2.425
H 1.511 -0.897 -2.607
H 2.520 -2.787 0.168
H -0.358 1.129 -0.845
H 1.764 2.402 -0.539
H 1.850 1.829 1.129
H 0.532 2.893 0.625
H 0.193 0.075 1.958
H -1.032 1.274 1.554
H -0.973 -1.588 0.542
H -3.093 0.599 0.250
H -3.315 -1.085 -0.229
H -2.140 -0.088 -1.078
H -3.069 -2.076 2.069

25
transition state, 233 kJ/mol above the reactant
C 1.752 0.014 -2.057
C 1.216 -0.172 -0.677
N 1.578 -1.215 -0.034
O 2.455 -2.174 -0.589
C 0.328 0.852 -0.029
C 1.173 2.069 0.363
C -0.441 0.331 1.182
C -1.439 -0.786 0.883
C -2.522 -0.372 -0.098
S -2.147 -1.253 2.500
H 2.841 0.032 -2.039
H 1.375 0.935 -2.494
H 1.468 -0.834 -2.682
H 1.876 -2.115 0.570
H -0.384 1.177 -0.793
H 1.740 2.450 -0.485
H 1.878 1.798 1.150
H 0.534 2.869 0.733
H 0.271 -0.012 1.935
H -0.986 1.171 1.623
H -0.906 -1.654 0.501
H -3.039 0.520 0.257
H -3.260 -1.164 -0.218
H -2.098 -0.165 -1.082
H -2.950 -2.222 2.046

25
product, 50 kJ/mol relative to the reactant
C 1.703 0.092 -2.131
C 1.225 -0.157 -0.745
N 1.659 -1.244 -0.170
O 2.440 -2.112 -0.692
C 0.355 0.823 -0.011
C 1.185 2.037 0.421
C -0.393 0.252 1.194
C -1.386 -0.869 0.885
C -2.468 -0.447 -0.094
S -2.089 -1.350 2.499
H 2.793 0.134 -2.153
H 1.291 1.020 -2.521
H 1.419 -0.739 -2.779
H 1.356 -1.433 0.785
H -0.387 1.175 -0.734
H 1.740 2.454 -0.418
H 1.903 1.748 1.189
H 0.541 2.817 0.825
H 0.322 -0.087 1.952
H -0.941 1.074 1.661
H -0.862 -1.738 0.490
H -2.979 0.447 0.263
H -3.209 -1.236 -0.213
H -2.042 -0.242 -1.077
H -2.869 -2.336 2.044

Changing bonds at start, saddle and product (Å; atoms numbered as listed): O4-H14 0.96, 1.30, 1.95; N3-H14 1.86, 1.12, 1.02


C=NN1SC1(O)OC → C=N/[N+]([S-])=C(/O)OC (ring opening)

14
reactant, positions in Å
C -2.320 -1.373 -0.446
N -1.134 -1.628 -0.071
N -0.611 -0.890 0.973
S -1.107 0.882 1.180
C 0.431 0.003 0.638
O 1.513 0.055 1.467
O 0.787 0.067 -0.653
C 1.522 1.242 -0.994
H -2.753 -2.017 -1.196
H -2.884 -0.535 -0.041
H 1.188 -0.001 2.371
H 2.487 1.254 -0.493
H 1.654 1.205 -2.068
H 0.944 2.126 -0.717

14
transition state, 29 kJ/mol above the reactant
C -2.444 -1.419 -0.346
N -1.186 -1.456 -0.163
N -0.700 -0.630 0.852
S -1.579 0.867 1.390
C 0.388 0.086 0.510
O 1.273 0.475 1.410
O 0.741 0.195 -0.727
C 1.893 1.013 -1.025
H -2.846 -2.118 -1.065
H -3.087 -0.723 0.188
H 0.800 0.493 2.257
H 2.782 0.579 -0.581
H 1.958 1.008 -2.105
H 1.728 2.017 -0.648

14
product, -70 kJ/mol relative to the reactant
C -2.648 -1.252 -0.242
N -1.463 -0.854 -0.490
N -0.892 -0.069 0.506
S -1.630 0.410 2.017
C 0.334 0.343 0.269
O 0.934 1.075 1.156
O 0.956 0.029 -0.832
C 2.303 0.522 -0.963
H -3.108 -1.864 -1.004
H -3.170 -0.998 0.676
H 0.233 1.153 1.888
H 2.922 0.144 -0.155
H 2.642 0.142 -1.917
H 2.306 1.609 -0.959

Bond lengths, start to saddle to product (Å; atoms in order): S4-C5 1.85, 2.29, 2.63


CC/N=C(/C)N(C)O → C/C=N/C(C)=N/C.O (loss of water)

20
reactant, positions in Å
C -0.129 -1.621 -2.635
C 0.471 -0.917 -1.432
N -0.431 0.132 -0.989
C -0.409 0.545 0.213
C -1.472 1.509 0.660
N 0.507 0.082 1.198
C 0.479 0.708 2.508
O 1.849 0.208 0.725
H -1.090 -2.063 -2.376
H -0.292 -0.913 -3.445
H 0.532 -2.412 -2.989
H 0.646 -1.641 -0.626
H 1.434 -0.483 -1.698
H -1.043 2.400 1.116
H -2.135 1.046 1.389
H -2.052 1.788 -0.212
H 1.147 0.151 3.157
H -0.527 0.648 2.914
H 0.803 1.751 2.476
H 2.145 -0.701 0.632

20
transition state, 207 kJ/mol above the reactant
C 0.090 -1.389 -2.716
C 0.142 -0.999 -1.259
N -0.796 -0.048 -0.883
C -0.716 0.371 0.383
C -1.568 1.542 0.775
N 0.188 -0.183 1.175
C 0.518 0.511 2.397
O 2.117 0.196 0.075
H -0.811 -1.961 -2.933
H 0.086 -0.501 -3.345
H 0.952 -1.998 -2.979
H 0.214 -1.841 -0.560
H 1.154 -0.474 -0.943
H -0.968 2.452 0.814
H -2.021 1.399 1.755
H -2.345 1.673 0.029
H 1.413 0.069 2.829
H -0.303 0.377 3.107
H 0.681 1.579 2.251
H 2.402 -0.558 0.608

20
product, -160 kJ/mol relative to the reactant
C -0.294 -1.436 -2.685
C -0.372 -0.925 -1.294
N -0.542 0.311 -1.039
C -0.485 0.708 0.306
C -1.601 1.608 0.748
N 0.513 0.356 1.023
C 0.573 0.858 2.387
O 2.390 -1.444 -0.232
H -1.054 -2.200 -2.856
H -0.417 -0.626 -3.397
H 0.679 -1.909 -2.826
H -0.256 -1.647 -0.483
H 1.848 -0.782 0.235
H -1.217 2.601 0.982
H -2.067 1.219 1.652
H -2.347 1.697 -0.036
H 1.487 0.503 2.853
H -0.272 0.506 2.983
H 0.572 1.949 2.415
H 3.291 -1.131 -0.154

Changing bonds at start, saddle and product (Å; atoms numbered as listed): C2-H13 1.09, 1.18, 2.70; N6-O8 1.43, 2.25, 2.89; O8-H13 2.55, 1.55, 0.97